Computed reactions and their energies (gas phase, no zero-point energy; reactants and products apart; closed-shell steps only; ±0.7 kcal/mol)

CC([O:3][NH:2][CH2:1]C1CC1)=[O:4]>>C1CC1[CH:1]=[NH:2].CC(=[O:3])[OH:4]
broken C1–H5, N2–O3; formed O4–H5
reaction energy -25 kcal/mol

CC([O:3][NH:2][CH2:1][CH:5]1CC1)=[O:4]>>CC(=[O:3])[O:4][CH2:1][NH:2][CH:5]1CC1
broken C1–C5, N2–O3; formed C1–O4, N2–C5
reaction energy -29 kcal/mol

O=[C:2](O[NH:1]CC1CC1)[CH3:3]>>O=[C:2]1O[N:1]1CC1CC1.[CH4:3]
broken N1–H4, C2–C3; formed N1–C2, C3–H4
reaction energy 32 kcal/mol


N=N[P:1]1[C@@H:2]2[O:3][C@H:4]12>>N=N/[P:1]=[CH:4]\[CH:2]=[O:3]
broken P1–C2, O3–C4
reaction energy -43 kcal/mol

N(=[NH:1])[P:2]1[C@@H]2O[C@@H:3]21>>[N+](#[N:1])[P-:2]C1O[CH2:3]1
broken N1–H4, P2–C3; formed C3–H4
reaction energy -48 kcal/mol


CO[C:4](OC)=C(N)[O:3][CH2:2][CH3:1]>>CO[CH:4](OC)C(N)=[O:3].[CH2:1]=[CH2:2]
broken C1–H5, C2–O3; formed C4–H5
reaction energy -11 kcal/mol

COC(OC)=C(N)[O:3][CH2:2][CH3:1]>>COC(OC)=C(N)[OH:3].[CH2:1]=[CH2:2]
broken C1–H4, C2–O3; formed O3–H4
reaction energy 15 kcal/mol

CO[C:3](OC)=C(N)[O:2][CH2:1]C>>CO[C:3](OC)(C(N)=[O:2])[CH2:1]C
broken C1–O2; formed C1–C3
reaction energy -39 kcal/mol


C[C:5]1=[C:6](S)CC1.[O-]/C=[C:1]1\[S+:2]2O[C:3]12[SH:4]>>C[C@H:5]1CC[C@:6]1(S)[C@:1]1(C=O)[S:2]O[C:3]1=[S:4]
broken S2–C3, S4–H7; formed C1–C6, H7–C5
reaction energy -35 kcal/mol

C[C:3]1=C([SH:4])CC1.SC12O[S+]1/C2=[CH:2]\[O-:1]>>C[C@@:3]1([C@@H:2]([C-]2[S+]3O[C@@]23S)[OH:1])CCC1=[S:4]
broken S4–H5; formed O1–H5, C2–C3
reaction energy -20 kcal/mol

C[C:3]1=C(S)[CH2:4]C1.SC12O[S+]1/C2=[CH:2]\[O-:1]>>C[C@@:3]1([C@@H:2]([C-]2[S+]3O[C@@]23S)[OH:1])C[CH:4]=C1S
broken C4–H5; formed O1–H5, C2–C3
reaction energy -14 kcal/mol

SC12O[S+]1/C2=[CH:2]\[O-:1].S[C:4]1=C([CH3:3])CC1>>S[C@@]12O[S+]1[C-]2[CH2:2][O:1][C@@:4]1(S)CCC1=[CH2:3]
broken C3–H5; formed O1–C4, C2–H5
reaction energy 2 kcal/mol


C[CH2:4][S:3][S:2]C=[CH2:1]>>C([CH3:1])=[S:2].C[CH:4]=[S:3]
broken S2–S3, C4–H5; formed C1–H5
reaction energy 26 kcal/mol

CC[S:3][S:2]C=[CH2:1]>>CC[S:3][CH2:1]C=[S:2]
broken S2–S3; formed C1–S3
reaction energy 6 kcal/mol

C=CS[S:1][CH2:2][CH3:3]>>C=CS[SH:1].[CH2:2]=[CH2:3]
broken S1–C2, C3–H4; formed S1–H4
reaction energy 28 kcal/mol

CC[S:4][S:3][CH:2]=[CH2:1]>>CC[S:4][CH:2]1[CH2:1][S:3]1
broken S3–S4; formed C1–S3, C2–S4
reaction energy 4 kcal/mol

C=C[S:1][S:2][CH2:3]C>>C=C[SH:1].C[CH:3]=[S:2]
broken S1–S2, C3–H4; formed S1–H4
reaction energy 28 kcal/mol


CC(F)[CH:3]1[CH2:4][CH2:5]1.CO[C:2](Cl)=[CH2:1]>>CO[C@:2](Cl)([CH3:1])[C@H:3]([C@@H](C)F)[CH:4]=[CH2:5]
broken C3–C5, C4–H6; formed C1–H6, C2–C3
reaction energy -31 kcal/mol

CO[C:2](Cl)=[CH2:1].FC(C1CC1)[CH3:3]>>CO[C@@:2](Cl)([CH3:1])[CH2:3][C@@H](F)C1CC1
broken C3–H4; formed C1–H4, C2–C3
reaction energy -27 kcal/mol

CC(F)C1C[CH2:3]1.CO[C:2](Cl)=[CH2:1]>>CO[C@@:2](Cl)([CH3:1])[C@@H:3]1C[C@@H]1[C@@H](C)F
broken C3–H4; formed C1–H4, C2–C3
reaction energy -29 kcal/mol

CC(F)C1C[CH2:3]1.CO[C:2](Cl)=[CH2:1]>>CO[C@:2](Cl)([CH3:1])[C@@H:3]1C[C@@H]1[C@@H](C)F
broken C3–H4; formed C1–H4, C2–C3
reaction energy -26 kcal/mol

CC(F)[CH:3]1CC1.CO[C:2](Cl)=[CH2:1]>>CO[C@H:2](Cl)[CH2:1][C:3]1([C@@H](C)F)CC1
broken C3–H4; formed C1–C3, C2–H4
reaction energy -28 kcal/mol